Ring closure (ring of 6), calculated barrier and reaction energy (gas phase, no zero-point energy; closed-shell steps only)

barrier, reaction energy in kcal/mol
- C=C(Cl)/N=C(/CC)N=O → CCC1=NOCC(Cl)=N1: 9 ± 2, -33 ± 2
- C#C/C=C(/Br)C(=N)CC(=C)N → C#CC1CC(=[NH2+])CC([NH-])=C1Br: 42 ± 2, 30 ± 1
- C#CSC(=C=O)SNC → C[NH+]1C=[C-]SC(=C=O)S1: 33 ± 1, 29 ± 1
- C=CC#CC(=C=NN)CO → N/N=C1/CC=C=C=C1CO: 53 ± 1, 17 ± 1
- C=CC#CC(=C=NN)CO → N/N=C1\CC=C=C=C1CO: 49 ± 1, 11 ± 1
- C=C(Cl)C(F)(CC)CCNC → CCC1(F)CC[NH+](C)C[C-]1Cl: 45 ± 1, 40 ± 1
- C#C/C(C)=C\N=N/C → CC1=C=CN(C)N=C1: 42 ± 1, -18 ± 1
- N#Cc1ccc(CC(=N)[O-])cc1 → N#CC1=C[CH-]C2=CC1NC(=O)C2: 59 ± 1, 56 ± 1
- C=CO[C@H](Cl)[C@@H]1CC1=S → [S-][C@@]12CC=[O+][C@H](Cl)[C@@H]1C2: 24 ± 1, 22 ± 2